Loss of methanethiol: 6 computed examples (gas phase, no zero-point energy; closed-shell steps only; from a machine-learned potential, ±0.6 kcal/mol)

barrier in kcal/mol
CS[C@](N)(O)[C@@H](C)N=O | CC(N=O)C(=N)O.CS | 44.5
C=C=C=C(O)SC | C=C=C=C=O.CS | 47.7
COC(CS(C)=O)(OC)SC | COC(=CS(C)=O)OC.CS | 50.4
CSC(C)(O)C1(C)C=C1 | CC(=O)C1(C)C=C1.CS | 45.1
CCNC(C)SC | C=CNCC.CS | 49.1
CCCC(N)(O)CS | CCCC(N)=O.CS | 71.3